[1,2] shift of a group, calculated (electronic energies, gas phase; closed-shell steps only)

barrier in kJ/mol
- BC1CCN1 → [BH2-]1C=[NH+]CC1: 66 ± 1
- O=[N+]([O-])CS(=O)(=O)Cl → O=NOCS(=O)(=O)Cl: 275 ± 2
- O=[N+]([O-])NC/C=C/Cc1ccccc1 → O=NONC/C=C/Cc1ccccc1: 274 ± 9
- COC1(N)CSCO1 → [CH2-][S+]1COC1(N)OC: 360 ± 9
- ON1CC2=C1OCCO2 → ON1CC12[C]OCCO2: 221 ± 3
- CNC(C)(C)B1CC1N → C/[NH+]=C(\C)[B-]1(C)CC1N: 38 ± 3
- O=[N+]([O-])C/C=C/CP(=O)(O)O → O=NOC/C=C/CP(=O)(O)O: 260 ± 3
- O=C(C/C=C/C[N+](=O)[O-])OO → O=NOC/C=C/CC(=O)OO: 260 ± 3